Partners for N#C/C=C\Br: lowest calculated barriers found (gas phase, no zero-point energy; relative to separate molecules; products apart, ions in contact; closed-shell steps only; from a machine-learned potential, ±0.03 eV)

- trimethylamine → C#CC#N.C[NH+](C)C.[Br-] (barrier 2.82 eV, reaction energy 0.23 eV)
- methyl vinyl ether → CO[C@H]1C[C@@H](Br)C=C=N1 (barrier 1.33 eV, reaction energy 0.42 eV)
- ammonia → Br.N#C/C=C\N (barrier 1.17 eV, reaction energy -0.38 eV)
- nitrone → CN1CN=C(/C=C\Br)O1 (barrier 0.59 eV, reaction energy -1.00 eV)